Computed reactions and barriers (electronic energies, gas phase; products apart; ±0.9 kJ/mol)

reactant: [CH2:1]([SH:2])[OH:3]
product: [CH2:1]=[S:2].[OH2:3]
bonds: broken C1–O3, S2–H4; formed O3–H4
reaction energy: +65 kJ/mol
barrier: 183 kJ/mol

reactant: [CH2:1]([SH:2])[OH:3]
product: [CH2:1]=[O:3].[SH2:2]
bonds: broken C1–S2, O3–H4; formed S2–H4
reaction energy: +69 kJ/mol
barrier: 224 kJ/mol

reactant: O[CH2:1][SH:2]
product: O[CH:1]=[S:2].[H:3][H:4]
bonds: broken C1–H3, S2–H4; formed H3–H4
reaction energy: +87 kJ/mol
barrier: 326 kJ/mol

reactant: [CH2:1]([SH:2])[OH:3]
product: [CH2-:1][SH+:2][OH:3]
bonds: broken C1–O3; formed S2–O3
reaction energy: +191 kJ/mol
barrier: 338 kJ/mol

reactant: S[CH2:1][OH:2]
product: S[CH:1]=[O:2].[H:3][H:4]
bonds: broken C1–H3, O2–H4; formed H3–H4
reaction energy: +83 kJ/mol
barrier: 385 kJ/mol